Easiest reactions found, calculated (gas phase, no zero-point energy; products apart)

Reactant: CC#CN(S)CN
Product: C=N.CC=C=NS
Barrier: 39.2 ± 0.5 kcal/mol
Reaction energy: 9.2 ± 0.5 kcal/mol

Reactant: CC#CN(S)CN
Product: CC=C=[N+]([S-])CN
Barrier: 41.4 ± 0.5 kcal/mol
Reaction energy: -0.3 ± 0.5 kcal/mol

Reactant: CC#CN(S)CN
Product: CC(S)=C=NCN
Barrier: 46.5 ± 2.1 kcal/mol
Reaction energy: -22.4 ± 0.5 kcal/mol

Reactant: CC#CN(S)CN
Product: C=N.CC#CNS
Barrier: 57.0 ± 0.6 kcal/mol
Reaction energy: 23.8 ± 0.5 kcal/mol

---

Reactant: CN[C@H]1CC[C@H](Cl)C1
Product: CNC1C=CCC1.Cl
Barrier: 52.1 ± 0.6 kcal/mol
Reaction energy: 19.1 ± 0.6 kcal/mol

Reactant: CN[C@H]1CC[C@H](Cl)C1
Product: CNC1CC=CC1.Cl
Barrier: 52.9 ± 0.6 kcal/mol
Reaction energy: 19.1 ± 0.6 kcal/mol

Reactant: CN[C@H]1CC[C@H](Cl)C1
Product: CN.ClC1C=CCC1
Barrier: 60.3 ± 0.6 kcal/mol
Reaction energy: 17.9 ± 0.6 kcal/mol

Reactant: CN[C@H]1CC[C@H](Cl)C1
Product: CCC(Cl)C/C=N/C
Barrier: 95.7 ± 0.6 kcal/mol
Reaction energy: 7.8 ± 0.6 kcal/mol

Reactant: CN[C@H]1CC[C@H](Cl)C1
Product: CCC(Cl)C/C=N\C
Barrier: 98.2 ± 0.6 kcal/mol
Reaction energy: 11.8 ± 0.6 kcal/mol

Reactant: CN[C@H]1CC[C@H](Cl)C1
Product: C/N=C/CCC(C)Cl
Barrier: 98.4 ± 0.6 kcal/mol
Reaction energy: 7.4 ± 0.6 kcal/mol

Reactant: CN[C@H]1CC[C@H](Cl)C1
Product: C/N=C\CCC(C)Cl
Barrier: 100.0 ± 0.6 kcal/mol
Reaction energy: 10.9 ± 0.6 kcal/mol